Calculated barriers (gas phase, electronic energies; relative to separate molecules; closed-shell steps only)

From COC(=O)C([O-])C[N+](=O)[O-]

| product | barrier (kcal/mol) | kind |
|---|---|---|
| COC(=O)C1CO1.O=N[O-] | 52.1 ± 0.8 |  |

* * *

From C=C(P[SiH3])/C(C)=C/OC

| product | barrier (kcal/mol) | kind |
|---|---|---|
| COC1CC(P[SiH3])=C1C | 34.7 ± 0.6 | ring closure (ring of 4) |
| CO/C=C(\C)C1(C)[SiH2]P1 | 46.9 ± 0.6 |  |
| CO/C=C(C)/C(C)=P/[SiH3] | 63.2 ± 0.7 | [1,3] hydrogen shift |

* * *

From ClCc1ccncn1

| product | barrier (kcal/mol) | kind |
|---|---|---|
| Cl/C=C1/CC=NC=N1 | 92.1 ± 0.7 |  |
| Cl/C=C1/C=CNC=N1 | 93.0 ± 0.6 | [1,5] hydrogen shift |
| ClCc1ccn[c-][nH+]1 | 93.7 ± 0.6 | [1,2] hydrogen shift |
| [C-]#[N+]/C=C\C(=N)CCl | 97.3 ± 0.6 |  |
| ClCC1=N[C]N=CC1 | 101.5 ± 0.6 | [1,4] hydrogen shift |

* * *

From CCC[C@@H](COC)[C@@H](C)N

| product | barrier (kcal/mol) | kind |
|---|---|---|
| C=CC(CCC)COC.N | 74.3 ± 0.7 | loss of ammonia |
| C.CCCC(C=N)COC | 87.2 ± 2.1 | loss of methane |
| CCC/C=C(\C)N.COC | 89.7 ± 2.1 |  |
| C.CCC[C@@H](C=O)[C@@H](C)N | 91.4 ± 2.1 | loss of methane |

* * *

From C/C=N\OOC.COC1=NC=C=N1

| product | barrier (kcal/mol) | kind |
|---|---|---|
| COON1[C@@H](C)[C@]12C=NC(OC)=N2 | -0.8 ± 2.3 | [2+1] cycloaddition |

* * *

From CN(C)c1ccnc(S)n1

| product | barrier (kcal/mol) | kind |
|---|---|---|
| CN(C)c1cc[nH]c(=S)n1 | 29.2 ± 0.7 | [1,3] hydrogen shift |
| CN(C)c1ccnc(=S)[nH]1 | 31.9 ± 0.7 | hydrogen shift |

* * *

From C=C1CC(=O)C(=C=N)[SiH](C)O1

| product | barrier (kcal/mol) | kind |
|---|---|---|
| C=C1CC(O)=C(C#N)[SiH](C)O1 | 23.7 ± 0.8 | [1,5] hydrogen shift |
| C=C1CC(=N)C(=C=O)[SiH](C)O1 | 54.9 ± 0.8 | [3,3] sigmatropic shift |
| C=C1CC(=O)C(C=N)=[Si](C)O1 | 61.8 ± 0.8 | [1,3] hydrogen shift |
| C=C1CC(=O)[C@@H](C#N)[Si@H](C)O1 | 63.4 ± 0.8 |  |

* * *

From C[C@@]12CP1[C@H](F)C[C@H]2S

| product | barrier (kcal/mol) | kind |
|---|---|---|
| C[C@@]12CP1C=C[C@H]2S.F | 57.9 ± 0.6 | loss of hydrogen fluoride |
| C[C@]12C=C[C@@H](F)P1C2.S | 64.4 ± 0.6 | loss of hydrogen sulfide |
| CC1=P[C@H](F)C[C@@H](S)C1 | 76.5 ± 2.1 |  |
| C[C@@H](F)P1C[C@@]1(C)C=S | 82.2 ± 0.6 |  |

* * *

From CCC(=O)C(C)(N)C=O

| product | barrier (kcal/mol) | kind |
|---|---|---|
| C/C(N)=C\O.CC=C=O | 58.3 ± 0.6 |  |
| C/C=C1\O[C@@H](O)[C@]1(C)N | 59.9 ± 0.6 |  |
| C=C(C=O)C(=O)CC.N | 66.9 ± 0.6 | loss of ammonia |
| C=C(N)C(=O)CC.C=O | 70.4 ± 0.7 | loss of formaldehyde |
| CC(=N)C=O.CCC=O | 99.3 ± 2.1 |  |

* * *

From C=C1CNNCO1

| product | barrier (kcal/mol) | kind |
|---|---|---|
| C=NNCC(C)=O | 42.4 ± 0.5 |  |
| O=C1CCNNC1 | 50.7 ± 0.6 | [1,3] shift of a group |
| C=NNCC(=C)O | 54.8 ± 0.5 |  |
| CC12CN1NCO2 | 81.9 ± 0.5 |  |

* * *

From C=C(C)C(N)CCO

| product | barrier (kcal/mol) | kind |
|---|---|---|
| CC1(C)[C@H](N)C[C@@H]1O | 68.3 ± 2.1 |  |
| C=CC(N)C(=C)C.O | 69.8 ± 0.6 | loss of water |
| C[C@@H]1COCC[C@H]1N | 71.8 ± 0.6 |  |
| CC1(C)NC1CCO | 75.1 ± 0.6 |  |
| C/C(=C/CCO)CN | 76.0 ± 2.1 | [1,3] shift of a group |
| C=C(C)C(C)N.C=O | 93.1 ± 0.6 | loss of formaldehyde |

* * *

From C=CS/N=C(Cl)\C(CO)=N\N

| product | barrier (kcal/mol) | kind |
|---|---|---|
| NN1CCSN=C(Cl)/C1=C/O | 53.4 ± 0.8 |  |